Calculated reactions and barriers (gas phase, electronic energies; machine-learned potential, ±3 kJ/mol)

C=C1[SiH2]C(C(=C)C)[NH:1]C1=[NH:2]>>C=C1[SiH2]C(C(=C)C)[N:1]=C1[NH2:2]
broken N1–H3; formed N2–H3
ΔE -4 kJ/mol   barrier 195 kJ/mol

C[C:2](C1NC(=[NH:4])C(=[CH2:1])[SiH2]1)=[CH2:3]>>C[C@@:2]12[C@@H]3NC(=C([SiH2]3)[CH2:1]1)[NH:4][CH2:3]2
formed C1–C2, C3–N4
ΔE +224 kJ/mol   barrier 343 kJ/mol

C=C(C)C1N[C:2](=[NH:3])[C:1](=C)[SiH2]1>>C=C(C)C(N[C:2]#[N:3])[SiH2][CH:1]=C
broken C1–C2, N3–H4; formed C1–H4
ΔE +63 kJ/mol   barrier 429 kJ/mol